Calculated reaction energies (electronic energies, gas phase; ±0.8 kcal/mol)

**COC[CH+]c1ccc(Cl)cc1**

| product | reaction energy (kcal/mol) |
|---|---|
| C=[O+]CCc1ccc(Cl)cc1 | 3 |
| C/[O+]=C\Cc1ccc(Cl)cc1 | -9 |